Calculated relative energies of isomers, kJ/mol (electronic energies, gas phase; best shapes found; ±3 kJ/mol)

isomer,energy
CC12COC=C1COC2=N,0
C#CC(C)(C)C(=N)OC=O,60
C#CC1(C)COCOC1=N,109
C=C1N=C2OCOCC12C,112
C#CC(C)(C#N)COCO,125
C=C=C(C)COCOC#N,169
C#CC(C)COCOC#N,184

isomer,energy
CBOCC(C)N,0
CBOCCCN,11
C[BH-]1CC[NH2+]CO1,132
C[BH2-]/[O+]=C/CCN,195